[1,2] shift of a group, calculated (electronic energies, gas phase; closed-shell steps only; from a machine-learned potential, ±0.6 kcal/mol)

(reaction energy; kcal/mol)
P[C@@]12CCCC[C@@H]1S2>>C1CCC2S[PH2]=C2C1  33.6
O=C1C=C(Oc2ccccc2)C([O-])(F)O1>>O=C1OC([O-])=CC1(F)Oc1ccccc1  -3.8
O=CC1CCCSC1>>[CH2-][S+]1CCCC1C=O  53.9
C#CC=[N+]=C=C(C)[O-]>>C#C/C=N\C(C)=C=O  -16.1
O=C1C=CC([O-])(O)C=C1OC(F)(F)F>>O=C1C=C(OC(F)(F)F)C([O-])=CC1O  -2.0
N#Cc1ccn[c-][nH+]1>>N#CC1=CC=NC1=N  -32.1
NC(Cl)(C#CBr)C(=O)Br>>N/C(C(=O)Br)=C(/Cl)[C]Br  17.9
O=C1C=CC([O-])(O)C=C1OC(F)(F)F>>O=C1C=CC([O-])=C(OC(F)(F)F)C1O  -2.1